Substituent effects on [R]c1ccno1, calculated (gas phase, electronic energies; closed-shell steps only; lowest routes found; ±0.6 kcal/mol)

R = methoxycarbonyl: COC(=O)c1ccno1 → COC(=O)C(=O)C=C=N

| R | barrier relative to R = H (kcal/mol) | reaction energy (kcal/mol) |
|---|---|---|
| 4-(trifluoromethyl)phenyl | -0.2 | -2.2 |
| 4-methoxyphenyl | -0.6 | -2.7 |
| 2-oxopropyl | -1.8 | -4.0 |
| ethynyl | 1.2 | -2.4 |
| isopropyl | -1.1 | -3.2 |
| methylthio | -8.4 | -13.0 |
| oxiranyl | -2.8 | -4.9 |
| trifluoromethyl | -1.9 | -4.1 |
| 4-pyridyl | 0.0 | -1.8 |
| acetoxy | -6.9 | -14.2 |
| acetyl | -1.1 | -3.0 |
| tert-butyl | -0.5 | -1.2 |
| phenyl | -0.2 | -2.2 |
| propargyl | -1.9 | -4.3 |
| carbamoyl | -3.1 | -5.8 |
| dimethylphosphino | -0.7 | -2.4 |
| fluoromethyl | -3.5 | -5.1 |
| cyclopropyl | -0.7 | -5.7 |
| methyl | -0.6 | -3.4 |
| 2-furyl | 0.6 | -4.2 |
| hydroxymethyl | -4.1 | -7.6 |
| acetamido | -7.6 | -12.6 |
| ethyl | -0.9 | -3.9 |
| 2-hydroxyethyl | -2.9 | -5.8 |
| carboxymethyl | -1.0 | -5.9 |
| H | 0.0 | -2.5 |
| methylsulfinyl | -8.6 | -10.4 |
| propynyl | 1.3 | -2.5 |
| dihydroxyboryl | 2.1 | -0.1 |
| allyl | -0.6 | -3.8 |
| trifluoromethoxy | -12.4 | -20.6 |
| methoxy | -13.0 | -21.4 |
| dimethylamino | -8.7 | -14.0 |
| cyano | 0.1 | -3.4 |
| benzyl | -1.2 | -4.3 |
| bromo | -9.4 | -16.0 |
| 4-methylphenyl | -0.3 | -2.4 |
| formyl | -0.7 | -2.8 |
| chloro | -8.6 | -15.7 |
| mercapto | -7.4 | -11.6 |
| cyclobutyl | -1.0 | -3.5 |
| 2-thienyl | -1.5 | -4.3 |
| 4-cyanophenyl | -0.2 | -2.2 |
| isopropenyl | 0.7 | -1.7 |
| fluoro | -13.2 | -22.7 |
| cyanomethyl | -2.8 | -5.5 |
| 4-chlorophenyl | -0.5 | -2.5 |
| methoxycarbonyl | 0.3 | -2.2 |
| difluoromethyl | -2.0 | -4.4 |
| amino | -9.5 | -15.9 |
| carboxy | 0.4 | -2.1 |
| hydroxy | -12.9 | -21.1 |
| methoxymethyl | -2.6 | -4.3 |
| phenoxy | -9.5 | -20.1 |
| vinyl | 0.1 | -2.2 |
| aminomethyl | -1.9 | -4.8 |
| methylsulfonyl | -5.4 | -8.7 |
| 4-fluorophenyl | -0.6 | -2.7 |
| nitro | -7.2 | -13.2 |
(R = H: 61.1 kcal/mol)